Lowest calculated barriers found (electronic energies, gas phase; products apart, ions in contact; machine-learned potential)

Reactions of CC(=N)C(F)OON=N

| product | barrier (kcal/mol) | reaction energy (kcal/mol) | kind |
|---|---|---|---|
| CC(=N)C(F)[OH+][O-].N#N | 6.7 ± 0.7 | -18.3 ± 0.6 | loss of nitrogen |
| CC(=N)C(F)OO.N#N | 16.4 ± 0.6 | -67.8 ± 0.6 | loss of nitrogen |
| CC(=N)C(F)O[N+](=N)[O-] | 24.5 ± 2.1 | -22.1 ± 0.6 | [1,2] shift of a group |
| CC(=N)C([O-])F.N=[N+]=O | 28.4 ± 2.1 | +21.0 ± 2.1 | dissociation |
| CC(=N)C(=O)F.NN=O | 38.1 ± 0.6 | -59.2 ± 0.6 |  |